Isomers, calculated energies in kJ/mol (gas phase, electronic energies; best shapes found)

| isomer | energy |
|---|---|
| O=C1SC[C@H]2CSC[C@@H]1C2=O | 0 |
| O=C=C1CSCC(CS)C1=O | 78 ± 3 |
| O=C1C2=C(O)SCC1CSC2 | 99 ± 3 |
| O=C1SC[C@H]2CSC[C@H]1C2=O | 129 ± 3 |
| C=CCSCC(=C=O)C(O)=S | 141 ± 3 |
| C=C1C(=O)[C@H](C=S)CS[C@H]1O | 147 ± 3 |
| O=C1SCC2CSCC1=C2O | 174 ± 3 |
| OC1=C2CSCC(=C2O)CS1 | 305 ± 3 |

---

| isomer | energy |
|---|---|
| C=NCO/C(=C\C)OC | 0 |
| C=CC(OC)OCN=C | 20 ± 3 |
| C=NCOC1(OC)CC1 | 42 ± 3 |

---

| isomer | energy |
|---|---|
| NCCC(=O)CO | 0 |
| NC/C=C(\O)CO | 34 ± 2 |
| NCCC1(O)CO1 | 80 ± 2 |
| N[C@H]1C[C@@]1(O)CO | 91 ± 2 |

---

| isomer | energy |
|---|---|
| OB(O)[C@H](O)[C@]1(O)CCOC1 | 0 |
| COCCC(=O)C(O)B(O)O | 7 ± 3 |
| COCC(=O)CC(O)B(O)O | 57 ± 3 |
| COC/C=C(/O)C(O)B(O)O | 62 ± 3 |

---

| isomer | energy |
|---|---|
| NNC(Cl)(CO)C(=O)F | 0 |
| OC[C@]1(Cl)NN[C@@]1(O)F | 78 ± 3 |
| [O-][C@@]1(F)N[NH2+][C@@]1(Cl)CO | 151 ± 3 |

---

| isomer | energy |
|---|---|
| CC(=O)C1CCCO1 | 0 |
| C[C@]1(O)C=CC[C@@H]1O | 14 ± 1 |
| C=CCC(O)C(C)=O | 25 ± 1 |
| CC1=C(O)CCCO1 | 27 ± 1 |
| C=C1O[C@H](C)C[C@H]1O | 28 ± 1 |
| C=C1OCCCC1O | 49 ± 1 |
| CC(=O)[C@H]1C[C@H](C)O1 | 62 ± 1 |
| C=CCC(O)C(=C)O | 89 ± 1 |
| C=CCO/C(C)=C/O | 140 ± 1 |

---

| isomer | energy |
|---|---|
| CC#CCC/N=C/C | 0 |
| C=C=C(C)C(C)N=C | 22 ± 2 |
| C=CNCC=C=CC | 31 ± 2 |
| C#C[C@H](C)[C@H](C)N=C | 31 ± 2 |
| CC1=C=CCNC1C | 56 ± 2 |

---

| isomer | energy |
|---|---|
| C=C1C[C@H](C)C[C@@H]1C | 0 |
| C#CC(C)CC(C)C | 121 ± 1 |
| C=C1[C@H](C)[C@H]1C(C)C | 135 ± 1 |

---

| isomer | energy |
|---|---|
| C=CC(=N)C(=C)C=O | 0 |
| C#CC(=N)/C(C)=C/O | 70 ± 2 |
| C=C1C(=N)C1(C)C=O | 116 ± 2 |
| C=C(C#[NH+])/C(C)=C/[O-] | 174 ± 9 |

---

| isomer | energy |
|---|---|
| C[SiH](F)SCBr | 0 |
| F[SiH2]CCSBr | 99 ± 2 |
| F[SiH2]CSCBr | 110 ± 2 |